Calculated reaction energies (electronic energies, gas phase; reactants and products apart; closed-shell steps only; from a machine-learned potential, ±2 kJ/mol)

reactant: C#C[NH:1]C(OO)=[S:2]
product: C#C/[N:1]=C(\OO)[SH:2]
bonds: broken N1–H3; formed S2–H3
reaction energy: 44 kJ/mol

reactant: C#CN[C:1](O[OH:3])=[S:2]
product: C#CN[C:1]1([SH:2])O[O:3]1
bonds: broken O3–H4; formed C1–O3, S2–H4
reaction energy: 73 kJ/mol

reactant: S=C(N[C:2]#[CH:1])O[OH:3]
product: S=C1N[C:2](=[CH2:1])[O:3]O1
bonds: broken O3–H4; formed C1–H4, C2–O3
reaction energy: -148 kJ/mol


reactant: C/C(=C/F)C([CH3:1])=[S:2]
product: C/C(=C/F)C(=[CH2:1])[SH:2]
bonds: broken C1–H3; formed S2–H3
reaction energy: 28 kJ/mol

reactant: C/C(C([CH3:1])=[S:2])=[CH:3]/F
product: C/C(=C1/[CH2:1][S:2]1)[CH2:3]F
bonds: broken C1–H4; formed C1–S2, C3–H4
reaction energy: 44 kJ/mol

reactant: C/[C:3](C([CH3:1])=[S:2])=[CH:4]/F
product: C[C@H:3]1C(=[CH2:1])[S:2][C@@H:4]1F
bonds: broken C1–H5; formed S2–C4, C3–H5
reaction energy: 4 kJ/mol


reactant: C[S+](C)[CH2-:2].O=C/C=C/c1occ[cH:1]1
product: C[S+](C)[CH2:2][CH:1]1C=CO/C1=C\C=C/[O-]
bonds: formed C1–C2
reaction energy: 13 kJ/mol

reactant: C[S+]([CH2-:3])[CH3:4].O=C/C=C/[c:1]1cc[cH:2]o1
product: C[S+]([CH2:3][C:1]1(/C=C/C=O)C=C[CH2:2]O1)[CH2-:4]
bonds: broken C4–H5; formed C1–C3, C2–H5
reaction energy: 16 kJ/mol


reactant: C[O:1][CH2:2][CH:3](CO)SP
product: C[OH:1].OC[C:3](SP)=[CH2:2]
bonds: broken O1–C2, C3–H4; formed O1–H4
reaction energy: 73 kJ/mol

reactant: CO[CH2:1][CH:2](CO)[S:3]P
product: CO/[CH:1]=[CH:2]\CO.P[SH:3]
bonds: broken C1–H4, C2–S3; formed S3–H4
reaction energy: 91 kJ/mol

reactant: COC[CH:1](CO)[S:2][PH2:3]
product: COC[C:1](CO)=[S:2].[PH3:3]
bonds: broken C1–H4, S2–P3; formed P3–H4
reaction energy: 126 kJ/mol

reactant: OCC(C[O:2][CH3:1])S[PH2:3]
product: OCC1C[O:2][PH:3]S1.[CH4:1]
bonds: broken C1–O2, P3–H4; formed C1–H4, O2–P3
reaction energy: -88 kJ/mol

reactant: COC[CH:1](SP)[CH2:2][OH:3]
product: COC[CH2:1]SP.[CH2:2]=[O:3]
bonds: broken C1–C2, O3–H4; formed C1–H4
reaction energy: 90 kJ/mol


reactant: C[C@H](C#N)C(=[CH2:1])[S:2][C@H:3](C)[OH:4]
product: CC(C#N)C([CH3:1])=[S:2].C[CH:3]=[O:4]
bonds: broken S2–C3, O4–H5; formed C1–H5
reaction energy: 42 kJ/mol

reactant: C[C@H](C#N)C(=[CH2:1])[S:2][C@@H:3](O)[CH3:4]
product: CC(C#N)C([CH3:1])=[S:2].O[CH:3]=[CH2:4]
bonds: broken S2–C3, C4–H5; formed C1–H5
reaction energy: 81 kJ/mol

reactant: C=C([C@H](C)C#N)[S:1][C@H:2](C)[OH:3]
product: C=C(C(C)C#N)[SH:1].C[CH:2]=[O:3]
bonds: broken S1–C2, O3–H4; formed S1–H4
reaction energy: 59 kJ/mol

reactant: C=C([C@H](C)C#N)[S:1][C@@H:2](O)[CH3:3]
product: C=C(C(C)C#N)[SH:1].O[CH:2]=[CH2:3]
bonds: broken S1–C2, C3–H4; formed S1–H4
reaction energy: 98 kJ/mol

reactant: C=C(S[C@H:1]([CH3:2])[OH:3])[C@H](C)C#N
product: C=C(S[CH:1]=[CH2:2])C(C)C#N.[OH2:3]
bonds: broken C1–O3, C2–H4; formed O3–H4
reaction energy: 70 kJ/mol

reactant: C[C@H](O)S[C:2](=[CH2:1])[C@H:3](C)C#[N:4]
product: CC(O)S[C:2]#[CH:1].C[CH:3]=C=[NH:4]
bonds: broken C1–H5, C2–C3; formed N4–H5
reaction energy: 265 kJ/mol


reactant: CC(Br)[N:2]=[CH2:1].CC(C)P(C)[OH:3]
product: CC(C)P(C)[O:3][CH2:1][NH:2]C(C)Br
bonds: broken O3–H4; formed C1–O3, N2–H4
reaction energy: -43 kJ/mol